Calculated barriers (electronic energies, gas phase; relative to the pair in contact; ±9 kJ/mol)

reaction, barrier (kJ/mol)
CN(C)/C=C/N.O=[N+]=O -> C[N+](C)(/C=C/N)ON=O | 99